Calculated reactions, lowest barriers found (gas phase, electronic energies; machine-learned potential)

reactant: FC1=CC1Cl
product: F[C]/C=C/Cl
barrier: 140 ± 1 kJ/mol
reaction energy: 66 ± 1 kJ/mol

reactant: FC1=CC1Cl
product: FC1(Cl)C=C1
barrier: 143 ± 2 kJ/mol
reaction energy: -32 ± 1 kJ/mol

reactant: FC1=CC1Cl
product: C#CC(F)Cl
barrier: 261 ± 9 kJ/mol
reaction energy: -69 ± 1 kJ/mol

reactant: FC1=CC1Cl
product: FC=C=CCl
barrier: 275 ± 8 kJ/mol
reaction energy: -66 ± 1 kJ/mol